Isomers, calculated energies in kJ/mol (gas phase, electronic energies; best shapes found; machine-learned potential, ±2 kJ/mol)

C=C1C(=S)C(C)=C1F  0
C#C/C(F)=C(/C)C=S  53
CC(=C=S)C#CCF  86
C=C=C(F)C(C)=C=S  91
C=C/C(F)=C1\CC1=S  106
CC#CSCC#CF  216

NOCC(O)CNC(=O)Cl  0
NOCC(O)CC(=O)NCl  125
NOC[C@@H](O)C[C@]1(Cl)NO1  273
NOCC(O)/C=C(\Cl)NO  274

CC#C[C@@H]1CC[C@H](C)C1  0
C=C=C=CCC(C)CC  106
C=C=C=CCCC(C)C  107

C=C(Cl)C(Br)CCl  0
ClC/C=C(/Br)CCl  15
Cl[C@H]1C[C@](Cl)(Br)C1  16
Cl[C@@H]1CC[C@@]1(Cl)Br  21
C=CC(Cl)(Br)CCl  21
ClC[C@]1(Cl)C[C@@H]1Br  43
ClC[C@@]1(Br)C[C@H]1Cl  44

C/C=C1/CC(=S)NC1=O  0
C/C=C1/CC(S)=NC1=O  65
C/C=C1/CC(=S)N=C1O  75
C/C=C/CC(=S)N=C=O  99
C/C=C1/C=C([S-])[NH2+]C1=O  167

N=C(N)P(CC=O)SN  0
N=C(N)C1CPSNO1  141
NC1(N)C2CP1SNO2  183